Easiest reactions found, calculated (electronic energies, gas phase; products apart; closed-shell steps only)

Reactions of C=C(O)C=C=CN
  C=C([O-])/C=C/C=[NH2+]   activation energy 33.9 ± 0.5 kcal/mol; reaction energy 11.7 ± 2.1 kcal/mol
  C/C(O)=C\C#CN   activation energy 47.3 ± 0.5 kcal/mol; reaction energy 0.5 ± 0.5 kcal/mol
  C#CCN.C=C=O   activation energy 53.9 ± 0.5 kcal/mol; reaction energy 25.1 ± 0.5 kcal/mol
  C/C(O)=C\C1=CN1   activation energy 60.1 ± 0.5 kcal/mol; reaction energy 35.8 ± 0.5 kcal/mol
  C=C(O)/C=C\C=N   activation energy 79.0 ± 0.5 kcal/mol; reaction energy -18.0 ± 0.5 kcal/mol

* * *

Reactions of CC1CC(=O)CC1(C)C
  C=C(O)CC(C)C(=C)C   activation energy 73.0 ± 0.4 kcal/mol; reaction energy 28.6 ± 0.4 kcal/mol
  C=CC(C)(C)CC(=C)O   activation energy 73.2 ± 0.4 kcal/mol; reaction energy 31.0 ± 0.4 kcal/mol
  CC1CC(O)=CC1(C)C   activation energy 74.8 ± 0.4 kcal/mol; reaction energy 11.6 ± 0.4 kcal/mol
  CC1C=C(O)CC1(C)C   activation energy 76.0 ± 0.4 kcal/mol; reaction energy 12.0 ± 0.4 kcal/mol
  C[C@@H]1C[C@]2(O)C[C@@]1(C)C2   activation energy 93.1 ± 0.4 kcal/mol; reaction energy 22.3 ± 0.4 kcal/mol
  CCCC(=O)C=C(C)C   activation energy 107.8 ± 0.4 kcal/mol; reaction energy 15.2 ± 0.4 kcal/mol

* * *

Reactions of C/C(=N\C(C)C)C(C)(F)Cl
  C=C(F)/C(C)=N/C(C)C.Cl   activation energy 50.9 ± 0.7 kcal/mol; reaction energy 22.1 ± 0.7 kcal/mol
  C/C(=[NH+]\[C-](C)C)C(C)(F)Cl   activation energy 73.5 ± 0.7 kcal/mol; reaction energy 31.6 ± 0.7 kcal/mol
  C=C(Cl)/C(C)=N/C(C)C.F   activation energy 73.8 ± 0.7 kcal/mol; reaction energy 18.1 ± 0.7 kcal/mol
  C/C(=N\C(C)C)C(F)CCl   activation energy 76.8 ± 0.7 kcal/mol; reaction energy 5.1 ± 0.7 kcal/mol
  C.C=C(/N=C/C)C(C)(F)Cl   activation energy 78.0 ± 0.7 kcal/mol; reaction energy 20.7 ± 0.7 kcal/mol